Calculated relative energies of isomers, kcal/mol (gas phase, electronic energies; best shapes found; ±0.6 kcal/mol)

CC(=N)N1SC1(F)C(C)=N < Cc1nsc(F)c(C)[nH][nH]1 < CC1=NS[C@@H](F)[C@@]2(C)NN12
0.0, 8.3, 12.8

B[C@@H]1CC(=O)[C@@H]([SiH3])CN1 < [BH3-][C@H]1C=[NH+]C[C@H]([SiH3])C1=O < B/C=N/CC([SiH3])C(C)=O < BC(C)NCC([SiH3])=C=O < BC(C/C(O)=C\[SiH3])N=C < BC(CC=O)N/C=C\[SiH3]
0.0, 5.8, 11.3, 18.3, 22.6, 22.9